Computed reactant, transition state and product (gas phase, no zero-point energy; ±0.6 kcal/mol)

C=C(C)C(F)(F)F.[Cl-] → C=C(C)C(F)(F)Cl.[F-] (substitution at carbon)

Start (Å)
C 0.58 0.97 -1.21
C 0.18 0.03 -0.36
C 0.74 -0.20 1.00
C -0.95 -0.86 -0.82
F -1.25 -1.81 0.06
F -2.08 -0.18 -1.06
F -0.65 -1.49 -1.98
H 0.12 1.10 -2.18
H 1.38 1.65 -0.94
H 1.64 0.39 1.12
H 0.97 -1.25 1.16
H 0.04 0.12 1.79
Cl -0.69 1.33 3.75

Saddle point (Å), 74.9 kcal/mol above the start
C 0.58 0.88 -1.21
C 0.21 0.13 -0.17
C 1.19 -0.27 0.89
C -1.22 -0.38 -0.08
F -0.90 -1.73 0.76
F -1.99 0.79 -0.67
F -1.61 -1.19 -1.13
H -0.13 1.18 -1.97
H 1.60 1.21 -1.31
H 2.11 0.32 0.78
H 1.43 -1.33 0.82
H 0.76 -0.09 1.87
Cl -2.00 0.27 1.74

Product (Å), +36.7 kcal/mol from the start
C 0.61 1.06 -1.10
C 0.05 0.32 -0.13
C 0.78 -0.43 0.92
C -1.44 0.20 -0.11
F 1.42 -2.94 0.12
F -2.04 0.63 -1.24
F -1.85 -1.05 0.09
H 0.02 1.53 -1.87
H 1.68 1.16 -1.14
H 1.75 0.04 1.10
H 0.98 -1.50 0.59
H 0.22 -0.43 1.86
Cl -2.14 1.19 1.23

Changing bonds at start, saddle and product (Å; atoms numbered as listed): C4–F5 1.33, 1.63, 4.26; C4–Cl13 5.08, 2.09, 1.81